Calculated barriers (gas phase, no zero-point energy)

reaction, barrier (kcal/mol)
CCN(C)/C(F)=C\C(C)=S -> C[CH-]/[N+](C)=C(F)\C=C(\C)S | 39.3 ± 0.7
CCN(C)/C(F)=C\C(C)=S -> CCN(C)C(F)=C=C(C)S | 57.5 ± 0.7
CCN(C)/C(F)=C\C(C)=S -> CCS/C(C)=C\C(F)=N\C | 60.3 ± 0.7
CCN(C)/C(F)=C\C(C)=S -> CC1=C[C@@H](F)N(C)[C@@H](C)S1 | 76.8 ± 0.7
CC(C=O)/N=C/OF -> CC(C=O)N(F)C=O | 26.1 ± 2.1
CC(C=O)/N=C/OF -> CC(C=O)/N=C(\O)F | 41.5 ± 0.7
CC(C=O)/N=C/OF -> CC1=NC(OF)OC1 | 50.6 ± 0.6
CC(/C=N\C=O)(CCl)[SiH2]O -> C/C(=C\N=C/O[SiH2]O)CCl | 13.0 ± 0.7
CC(/C=N\C=O)(CCl)[SiH2]O -> C[C@@]1(CCl)C=NCO[Si@@H]1O | 34.7 ± 0.7
CC(/C=N\C=O)(CCl)[SiH2]O -> CO/C=N\C=C(\CCl)[SiH2]O | 75.0 ± 0.7
CCC(C)(C)C(N)(CF)OC -> CCC(C)(C)C(=N)CF.CO | 52.7 ± 0.8
CCC(C)(C)C(N)(CF)OC -> CCC(C)(C)/C(N)=C/F.CO | 54.4 ± 0.8
CCC(C)(C)C(N)(CF)OC -> CCC(C)(C)C(=N)OC.CF | 81.1 ± 0.8
CCC(C)(C)C(N)(CF)OC -> C=C(C)CC.COC(N)CF | 111.2 ± 0.8
CCC(C)(C)C(N)(CF)OC -> CCC(C)(CC)C(N)(O)CF | 115.9 ± 2.1
CC(C)=C1N=NSC1S -> C=C(C)c1csnn1.S | 36.9 ± 0.7
CC(C)=C1N=NSC1S -> CC(C)=C([N+]#N)C([S-])S | 43.3 ± 0.7
CC(C)=C1N=NSC1S -> CC(C)=C=[N+]=[N-].S=CS | 45.6 ± 0.6
[NH3+]CC1CC1 -> [NH3+]C1CCC1 | 39.5 ± 0.3
[NH3+]CC1CC1 -> [H][H].[NH2+]=CC1CC1 | 83.6 ± 0.4